Calculated reaction energies (electronic energies, gas phase; products apart; closed-shell steps only; from a machine-learned potential, ±0.6 kcal/mol)

reactant: C/C=C/C[C@H](C)[C@@H](C)N
product: CC[C@H]1C[C@H](C)[C@@H](C)N1
reaction energy: -12.5 kcal/mol

reactant: C/C=C/C[C@H](C)[C@@H](C)N
product: CC[C@@H]1C[C@H](C)[C@H](N)C1
reaction energy: -14.9 kcal/mol

reactant: C/C=C/C[C@H](C)[C@@H](C)N
product: C/C=C/CCC.CC=N
reaction energy: +18.1 kcal/mol

reactant: C/C=C/C[C@H](C)[C@@H](C)N
product: C[C@@H]1CC[C@@H]([C@@H](C)N)C1
reaction energy: -15.1 kcal/mol

* * *

reactant: NC1=COC/C1=C\NO
product: N=Cc1cocc1N.O
reaction energy: -41.0 kcal/mol

reactant: NC1=COC/C1=C\NO
product: NC1=COCC1/C=[NH+]\[O-]
reaction energy: -0.4 kcal/mol

reactant: NC1=COC/C1=C\NO
product: NC1=C(/C=N/O)COC1
reaction energy: -16.9 kcal/mol